Calculated reactions, lowest barriers found (gas phase, electronic energies; products apart; closed-shell steps only; from a machine-learned potential)

reaction, barrier, reaction energy (kJ/mol)
C#CN1SN=CC1(S)Cl>>C#Cn1sncc1=S.Cl  48 ± 3  -33 ± 3
C#CN1SN=CC1(S)Cl>>C=C=NS/N=C\C(=S)Cl  107 ± 3  -33 ± 3
C#CN1SN=CC1(S)Cl>>ClC12C=NSN1[C]CS2  150 ± 3  -31 ± 3
C#CN1SN=CC1(S)Cl>>C#CNS/N=C\C(=S)Cl  155 ± 3  13 ± 3
C#CN1SN=CC1(S)Cl>>SC1(Cl)C=NSC=C=N1  222 ± 9  -29 ± 3
CN[C@@H](SN)[C@@H](N)OC>>CNC(C=N)SN.CO  243 ± 3  74 ± 3
CC1=C(SCN)CCO1>>C=N.CC1OCCC1=S  180 ± 3  108 ± 3
CC1=C(SCN)CCO1>>CC1(CN)OCCC1=S  218 ± 3  0 ± 3
CC1=C(SCN)CCO1>>C[C@@]12NCS[C@H]1CCO2  305 ± 3  23 ± 3
C=NOC(=C=CCCS)N=N>>C=NOC#CCCCS.N#N  69 ± 3  -181 ± 3
C=NOC(=C=CCCS)N=N>>C#N.N=NC(=O)/C=C/CCS  95 ± 3  -230 ± 3
C=NOC(=C=CCCS)N=N>>O=NCNN=C=C=CCCS  280 ± 3  52 ± 3
[OH+]=C1CCCC1>>OC1C[CH+]CC1  231 ± 1  137 ± 1
[OH+]=C1CCCC1>>CC1CC(=[OH+])C1  259 ± 1  93 ± 1
[OH+]=C1CCCC1>>CCCCC#[O+]  289 ± 1  56 ± 1
[OH+]=C1CCCC1>>[OH2+]C1=CCCC1  291 ± 1  128 ± 1
C/C=C(\C)C(=O)/C(CC)=N\C>>CCC1=NCC(C)(CC)C1=O  248 ± 9  -95 ± 3
C/C=C(\C)C(=O)/C(CC)=N\C>>CC=C=NC.CCC(C)=C=O  339 ± 3  164 ± 3